Computed reactions, easiest found (gas phase, no zero-point energy; reactants and products apart; closed-shell steps only; machine-learned potential)

{
  "reactant": "N/C=N/OCO.NC1=CSC1",
  "reactions_kcal_mol": [
    {
      "product": "N=CN(OCO)[C@@H]1SC[C@H]1N",
      "reaction_energy": -15.0,
      "barrier": 34.4,
      "error": 0.8,
      "type": "addition"
    },
    {
      "product": "NC1=CS[C@@H]1[C@H](N)NOCO",
      "reaction_energy": -8.6,
      "barrier": 36.6,
      "error": 0.8,
      "type": "addition"
    }
  ]
}
{
  "reactant": "C=CC(C)C(=O)C(=N)N=O",
  "reactions_kcal_mol": [
    {
      "product": "C/C=C/CNC(=C=O)N=O",
      "reaction_energy": 4.7,
      "barrier": 31.8,
      "error": 2.1,
      "type": "[3,3] sigmatropic shift"
    },
    {
      "product": "C=C/C(C)=C(/[O-])C(=N)[NH+]=O",
      "reaction_energy": 5.3,
      "barrier": 37.0,
      "error": 2.1,
      "type": "[1,4] hydrogen shift"
    },
    {
      "product": "C=C/C(C)=C(/[O-])C(N)=[N+]=O",
      "reaction_energy": 7.2,
      "barrier": 66.0,
      "error": 2.1,
      "type": "[1,4] hydrogen shift"
    }
  ]
}
{
  "reactant": "ClC1=NCNC(Br)=C1Cl",
  "reactions_kcal_mol": [
    {
      "product": "C=N/C(Cl)=C(/Cl)C(=N)Br",
      "reaction_energy": 16.1,
      "barrier": 27.5,
      "error": 0.6,
      "type": "ring opening"
    },
    {
      "product": "ClC1=C(Cl)C(Br)=NCN1",
      "reaction_energy": 0.3,
      "barrier": 52.1,
      "error": 0.6,
      "type": "[1,5] hydrogen shift"
    },
    {
      "product": "ClC1=C(Cl)C(Br)NC=N1",
      "reaction_energy": -12.5,
      "barrier": 55.5,
      "error": 0.7,
      "type": "[1,5] hydrogen shift"
    },
    {
      "product": "Br.ClC1=C=NCN=C1Cl",
      "reaction_energy": 60.9,
      "barrier": 66.3,
      "error": 0.7,
      "type": "loss of hydrogen bromide"
    }
  ]
}
{
  "reactant": "C=C/C(=C/O)CCl",
  "reactions_kcal_mol": [
    {
      "product": "C=CC(=C)C=O.Cl",
      "reaction_energy": 9.4,
      "barrier": 25.6,
      "error": 0.5,
      "type": "loss of hydrogen chloride"
    },
    {
      "product": "OC1CC=C1CCl",
      "reaction_energy": 12.0,
      "barrier": 39.4,
      "error": 0.5,
      "type": "ring closure (ring of 4)"
    },
    {
      "product": "C=C1[C@@H](CCl)[C@H]1O",
      "reaction_energy": 24.3,
      "barrier": 63.2,
      "error": 2.1
    },
    {
      "product": "C=CC(C=O)CCl",
      "reaction_energy": -2.3,
      "barrier": 67.1,
      "error": 0.5,
      "type": "[1,3] hydrogen shift"
    },
    {
      "product": "C/C=C(\\C=O)CCl",
      "reaction_energy": -7.4,
      "barrier": 77.1,
      "error": 2.1,
      "type": "[1,5] hydrogen shift"
    },
    {
      "product": "C/C=C(/C=O)CCl",
      "reaction_energy": -9.5,
      "barrier": 86.3,
      "error": 0.5,
      "type": "[1,5] hydrogen shift"
    }
  ]
}
{
  "reactant": "CP[C@@H](C#CC=N)[Si@@H](C)P",
  "reactions_kcal_mol": [
    {
      "product": "C[Si@@H](P)[C@@H]1C(=C=CN)P1C",
      "reaction_energy": 6.1,
      "barrier": 54.4,
      "error": 0.7
    },
    {
      "product": "C/P=C/C#CC=N.C[SiH2]P",
      "reaction_energy": 32.3,
      "barrier": 61.9,
      "error": 0.7
    },
    {
      "product": "CP[C@H]1C(=C=CN)[Si@]1(C)P",
      "reaction_energy": 15.9,
      "barrier": 65.9,
      "error": 0.7
    },
    {
      "product": "C.CPC(C#CC=N)[SiH]=P",
      "reaction_energy": 33.9,
      "barrier": 72.1,
      "error": 0.7,
      "type": "loss of methane"
    }
  ]
}
{
  "reactant": "BC(C)=C=N.FC1=NC1Br",
  "reactions_kcal_mol": [
    {
      "product": "B[C@@](C)(C#N)[C@@]1(F)N[C@@H]1Br",
      "reaction_energy": -44.5,
      "barrier": 11.1,
      "error": 0.7,
      "type": "addition"
    },
    {
      "product": "B[C@@](C)(C#N)[C@]1(F)N[C@@H]1Br",
      "reaction_energy": -44.5,
      "barrier": 15.4,
      "error": 0.7,
      "type": "addition"
    },
    {
      "product": "BrC1C=N1.CC(BF)=C=N",
      "reaction_energy": -53.6,
      "barrier": 31.4,
      "error": 0.8
    },
    {
      "product": "C[C@@]1([C@@]2(F)N=C2Br)[BH2-][NH+]=C1",
      "reaction_energy": -35.1,
      "barrier": 35.6,
      "error": 0.8
    },
    {
      "product": "B[C@@](C)(C=N)[C@@]1(F)N=C1Br",
      "reaction_energy": -23.4,
      "barrier": 37.6,
      "error": 0.7,
      "type": "addition"
    },
    {
      "product": "B[C@@](C)(C=N)[C@]1(F)N=C1Br",
      "reaction_energy": -23.4,
      "barrier": 39.4,
      "error": 0.8,
      "type": "addition"
    }
  ]
}
{
  "reactant": "C#CC(=C)C(C)ON",
  "reactions_kcal_mol": [
    {
      "product": "C#C/C(=C\\C)C[NH2+][O-]",
      "reaction_energy": 15.3,
      "barrier": 34.0,
      "error": 0.6,
      "type": "[2,3] sigmatropic shift"
    },
    {
      "product": "C=C=C=C.C=CON",
      "reaction_energy": 34.8,
      "barrier": 66.3,
      "error": 0.6
    }
  ]
}
{
  "reactant": "C=C1SOC(C)C=C1O",
  "reactions_kcal_mol": [
    {
      "product": "CC(=O)/C=C(/O)C(C)=S",
      "reaction_energy": -16.1,
      "barrier": 57.9,
      "error": 0.6
    },
    {
      "product": "C=C1SOC(C)CC1=O",
      "reaction_energy": -7.8,
      "barrier": 60.1,
      "error": 0.6,
      "type": "[1,3] hydrogen shift"
    }
  ]
}
{
  "reactant": "CS[C@@H](N)O[C@](C)(N)O",
  "reactions_kcal_mol": [
    {
      "product": "CSC(N)OC(C)=O.N",
      "reaction_energy": -2.6,
      "barrier": 35.0,
      "error": 0.6,
      "type": "loss of ammonia"
    },
    {
      "product": "CC(N)(O)O.CSC=N",
      "reaction_energy": 9.3,
      "barrier": 43.3,
      "error": 0.6
    },
    {
      "product": "CSC(N)OC(C)=N.O",
      "reaction_energy": 6.8,
      "barrier": 51.0,
      "error": 0.6,
      "type": "loss of water"
    },
    {
      "product": "C.CSC(N)OC(N)=O",
      "reaction_energy": -10.1,
      "barrier": 72.7,
      "error": 0.6,
      "type": "loss of methane"
    }
  ]
}
{
  "reactant": "COC(=S)C(=O)C(C)(C)C",
  "reactions_kcal_mol": [
    {
      "product": "CSC(=O)C(=O)C(C)(C)C",
      "reaction_energy": -15.4,
      "barrier": 48.1,
      "error": 0.7,
      "type": "[1,3] shift of a group"
    },
    {
      "product": "COC1(C(C)(C)C)SC1=O",
      "reaction_energy": 9.7,
      "barrier": 56.0,
      "error": 0.7
    },
    {
      "product": "CO[C-]1[S+]2OC12C(C)(C)C",
      "reaction_energy": 41.3,
      "barrier": 62.4,
      "error": 2.1
    },
    {
      "product": "C=C(C)C.COC(S)=C=O",
      "reaction_energy": 48.5,
      "barrier": 66.0,
      "error": 0.7
    },
    {
      "product": "C=O.CC(C)(C)C(=O)C=S",
      "reaction_energy": 28.3,
      "barrier": 74.9,
      "error": 0.7,
      "type": "loss of formaldehyde"
    },
    {
      "product": "C=C(C)C.COC=S.[C-]#[O+]",
      "reaction_energy": 26.6,
      "barrier": 75.0,
      "error": 0.7
    },
    {
      "product": "C=C(C)C.COC(=S)C=O",
      "reaction_energy": 27.2,
      "barrier": 78.8,
      "error": 0.8
    }
  ]
}
{
  "reactant": "C#C/C=C\\OC.S=COCCl",
  "reactions_kcal_mol": [
    {
      "product": "COC=C=C=CC(S)OCCl",
      "reaction_energy": -6.1,
      "barrier": 29.5,
      "error": 0.8,
      "type": "addition"
    }
  ]
}
{
  "reactant": "C=CC1(Cl)N=C=NC=N1",
  "reactions_kcal_mol": [
    {
      "product": "C=C/C(Cl)=N/C=N\\C#N",
      "reaction_energy": -30.3,
      "barrier": 0.3,
      "error": 0.6,
      "type": "ring opening"
    },
    {
      "product": "C=Cc1ncnc(Cl)n1",
      "reaction_energy": -61.0,
      "barrier": 30.6,
      "error": 0.7,
      "type": "[1,5] shift of a group"
    }
  ]
}